Easiest reactions found, calculated (electronic energies, gas phase; relative to separate molecules; products apart, ions in contact; closed-shell steps only; machine-learned potential)

CO[C@@H]1C[C@@]1(N)F
  COC1CC1=N.F   activation energy 230 ± 2 kJ/mol   ΔE = 106 ± 2 kJ/mol  (loss of hydrogen fluoride)
  COC(C)C(=N)F   activation energy 236 ± 9 kJ/mol   ΔE = -85 ± 2 kJ/mol
  COC1C=C1N.F   activation energy 246 ± 2 kJ/mol   ΔE = 127 ± 2 kJ/mol  (loss of hydrogen fluoride)
  COC1=C(N)C1.F   activation energy 256 ± 2 kJ/mol   ΔE = 161 ± 2 kJ/mol  (loss of hydrogen fluoride)
  CO[C@@]1(N)C[C@@H]1F   activation energy 367 ± 2 kJ/mol   ΔE = 9 ± 2 kJ/mol

* * *

C#C/C(C)=[NH+]/[BH2-]C
  C#CC(C)NBC   activation energy 113 ± 2 kJ/mol   ΔE = -129 ± 2 kJ/mol  ([1,3] hydrogen shift)
  C=C=C(C)NBC   activation energy 196 ± 2 kJ/mol   ΔE = -147 ± 2 kJ/mol  ([1,5] hydrogen shift)
  BN=C(C)C#C.C   activation energy 210 ± 2 kJ/mol   ΔE = 75 ± 2 kJ/mol  (loss of methane)

* * *

COC1(C)CCN1N
  CC(=O)CCN(C)N   activation energy 277 ± 2 kJ/mol   ΔE = -78 ± 2 kJ/mol
  COC1(C)CC=N1.N   activation energy 303 ± 2 kJ/mol   ΔE = -20 ± 2 kJ/mol  (loss of ammonia)
  COC1(C)C[CH-]N1[NH3+]   activation energy 311 ± 2 kJ/mol   ΔE = 308 ± 2 kJ/mol  ([1,3] hydrogen shift)

* * *

CC(O)OC1COC1
  CC=O.OC1COC1   activation energy 206 ± 1 kJ/mol   ΔE = 60 ± 1 kJ/mol  (loss of acetaldehyde)
  C[C@@H]1OC[C@H](CO)O1   activation energy 272 ± 1 kJ/mol   ΔE = -87 ± 1 kJ/mol
  C=CO.OC1COC1   activation energy 288 ± 1 kJ/mol   ΔE = 99 ± 1 kJ/mol
  C=COC1COC1.O   activation energy 288 ± 1 kJ/mol   ΔE = 82 ± 1 kJ/mol  (loss of water)
  C=COC(C)O.C=O   activation energy 300 ± 1 kJ/mol   ΔE = 33 ± 1 kJ/mol  (retro-[2+2] cycloaddition)
  CC(O)O[C-]1C[OH+]C1   activation energy 371 ± 1 kJ/mol   ΔE = 366 ± 1 kJ/mol  (hydrogen shift)

* * *

C[C@@]12OCO[C@@H]1C[C@@H]2C(O)O
  C[C@@]12OCO[C@@H]1C[C@@H]2C=O.O   activation energy 213 ± 2 kJ/mol   ΔE = 58 ± 2 kJ/mol  (loss of water)
  C=C1[C@H](OCO)C[C@@H]1C(O)O   activation energy 303 ± 2 kJ/mol   ΔE = 78 ± 2 kJ/mol

* * *

C=CC1(C#CC#N)CC1
  C=C/C(C#CC#N)=C\C   activation energy 240 ± 3 kJ/mol   ΔE = -52 ± 3 kJ/mol
  C#C.N#CC=C=C1CC1   activation energy 321 ± 3 kJ/mol   ΔE = 204 ± 3 kJ/mol  (loss of acetylene)
  C=C[C@@]12C[C@@H]1C2=C=C=N   activation energy 384 ± 3 kJ/mol   ΔE = 178 ± 3 kJ/mol
  C=C1C(=C=C=N)C12CC2   activation energy 479 ± 3 kJ/mol   ΔE = 229 ± 3 kJ/mol

* * *

CC(Cl)(CN)N=C=NN
  C/C(Cl)=C/N.N#CNN   activation energy 215 ± 3 kJ/mol   ΔE = 40 ± 3 kJ/mol
  C/C(Cl)=N/C=N/N.C=N   activation energy 226 ± 3 kJ/mol   ΔE = 63 ± 3 kJ/mol
  C=C(Cl)CN.N#CNN   activation energy 234 ± 3 kJ/mol   ΔE = 71 ± 3 kJ/mol
  C=N.CC(Cl)N=C=NN   activation energy 439 ± 3 kJ/mol   ΔE = 110 ± 3 kJ/mol

* * *

O/C(F)=N\P1OCNC1Br
  Br.O/C(F)=N\P1C=NCO1   activation energy 115 ± 3 kJ/mol   ΔE = 60 ± 3 kJ/mol  (loss of hydrogen bromide)

* * *

N#C/C=C(\[O-])CC#N
  N#C/C=C(\O)[CH-]C#N   activation energy 175 ± 2 kJ/mol   ΔE = 33 ± 2 kJ/mol  ([1,3] hydrogen shift)
  CC#N.N#CC#C[O-]   activation energy 222 ± 2 kJ/mol   ΔE = 66 ± 2 kJ/mol
  N#CC/C=C(\[O-])C#N   activation energy 383 ± 2 kJ/mol   ΔE = 39 ± 2 kJ/mol

* * *

C1[SiH2]CC2=C1N2
  C=C1[SiH2]CC1=N   activation energy 19 ± 2 kJ/mol   ΔE = -233 ± 2 kJ/mol

* * *

C=C=CO/C(=C\C)C[SiH2]O
  C#CCC(C)C(=O)C[SiH2]O   activation energy 119 ± 3 kJ/mol   ΔE = -101 ± 3 kJ/mol  ([3,3] sigmatropic shift)
  C=C[C@@H]1O/C(=C\C)C[Si@@H]1O   activation energy 186 ± 3 kJ/mol   ΔE = -142 ± 3 kJ/mol

* * *

C=C1PC1C=S.N[C@H]1C[C@H](N)C1
  C=C1P[C@@H]1CSN[C@H]1C[C@H](N)C1   activation energy 175 ± 4 kJ/mol   ΔE = -42 ± 4 kJ/mol  (addition)